Easiest reactions found, calculated (gas phase, no zero-point energy; reactants and products apart; closed-shell steps only; from a machine-learned potential)

From C=NC(=O)CC1CCC1

| product | barrier (kcal/mol) | reaction energy (kcal/mol) |
|---|---|---|
| C=[NH+]/C([O-])=C\C1CCC1 | 64 ± 1 | +33 ± 1 |
| C=CCCCCN=C=O | 69 ± 1 | -18 ± 1 |
| C=N/C(O)=C/C1CCC1 | 73 ± 1 | +13 ± 1 |
| OC1=NC[C@H]2CC[C@H]2C1 | 76 ± 1 | -18 ± 1 |
| C#N.O=CCC1CCC1 | 77 ± 1 | +13 ± 1 |

From Nc1cccc(S)c1

| product | barrier (kcal/mol) | reaction energy (kcal/mol) |
|---|---|---|
| NC1=CC(=S)CC=C1 | 59 ± 1 | +18 ± 1 |
| NC1=CC=C[C@H]2S[C@@H]12 | 63 ± 2 | +24 ± 1 |
| N=C1C=CC=C(S)C1 | 78 ± 1 | +26 ± 1 |
| N=C1C=C(S)C=CC1 | 80 ± 1 | +26 ± 1 |
| NC1=CC(=S)C=CC1 | 87 ± 1 | +16 ± 1 |
| NC1=CC(S)=C=CC1 | 106 ± 1 | +71 ± 1 |

From CC/N=C1/CO1.CCN(C)SCl

| product | barrier (kcal/mol) | reaction energy (kcal/mol) |
|---|---|---|
| CC/N=C(/CCl)OSN(C)CC | 55 ± 1 | -32 ± 1 |

From B.C#CCc1ccccc1

| product | barrier (kcal/mol) | reaction energy (kcal/mol) |
|---|---|---|
| B[C@H]1C=CC=C[C@@H]1CC#C | 11 ± 1 | -1 ± 1 |
| BC1C=C(CC#C)C=CC1 | 11 ± 1 | -1 ± 1 |
| B[C@@H]1C=C[C@@H](CC#C)C=C1 | 37 ± 1 | +1 ± 1 |
| BC1C=CCC(CC#C)=C1 | 38 ± 1 | -1 ± 1 |
| BC1C=CCC=C1CC#C | 38 ± 1 | -1 ± 1 |

From CNC(C)(C)/C(C)=C\O

| product | barrier (kcal/mol) | reaction energy (kcal/mol) |
|---|---|---|
| C=N.CC(C)=C(C)CO | 66 ± 1 | +26 ± 1 |
| C.CN/C(C)=C(/C)C=O | 70 ± 1 | +2 ± 1 |
| CN[C@]1(C)C[C@@]1(C)CO | 99 ± 2 | +16 ± 1 |
| CN1C(C)(C)C1(C)CO | 130 ± 1 | +16 ± 1 |

From CC(=O)c1ccccc1.O=[O+][O-]

| product | barrier (kcal/mol) | reaction energy (kcal/mol) |
|---|---|---|
| CC(=O)[C@]12C=CC=C[C@H]1OOO2 | 13 ± 1 | -20 ± 1 |
| O=C(COOO)c1ccccc1 | 28 ± 2 | -39 ± 1 |
| CC(=O)c1ccccc1OOO | 33 ± 2 | -43 ± 1 |
| CC(=O)c1cccc(OOO)c1 | 34 ± 2 | -44 ± 1 |
| CC(=O)c1ccc(OOO)cc1 | 34 ± 2 | -45 ± 1 |